Computed reactions, easiest found (gas phase, electronic energies; products apart; closed-shell steps only)

# CC1=C(N)CC(C)(S)OC1
* CC(=S)C/C(N)=C(/C)CO, barrier 39 ± 1 kcal/mol; ΔE = +13 ± 1 kcal/mol
* C=C(C)C(N)(S)CC(C)=O, barrier 44 ± 1 kcal/mol; ΔE = +4 ± 1 kcal/mol
* C[C@@]12CO[C@@](C)(C[C@H]1N)S2, barrier 63 ± 2 kcal/mol; ΔE = -7 ± 1 kcal/mol
* C=C(S)C/C(N)=C(/C)CO, barrier 73 ± 1 kcal/mol; ΔE = +17 ± 1 kcal/mol
* CC(=S)OC/C(C)=C(\C)N, barrier 78 ± 1 kcal/mol; ΔE = +5 ± 1 kcal/mol
* C.CC1=C(N)CC(=S)OC1, barrier 89 ± 2 kcal/mol; ΔE = +12 ± 1 kcal/mol
# CCC1=C(OC)COC1
* C=C(CC)C1(OC)CO1, barrier 64 ± 1 kcal/mol; ΔE = +14 ± 1 kcal/mol